Computed reactions, easiest found (gas phase, no zero-point energy; relative to separate molecules; ±0.8 kcal/mol)

{
  "reactant": "C[C@H]1C[C@@H]1C.NC(=S)C1=CS1",
  "reactions_kcal_mol": [
    {
      "product": "C[C@H]1C[C@H](C)C1C(=S)C(N)=S",
      "barrier": 24.4,
      "reaction_energy": -62.3
    }
  ]
}